Computed reactions and their energies (electronic energies, gas phase; reactants and products apart; closed-shell steps only; from a machine-learned potential)

**C=NON1CC(=N)CC1=O**

| product | reaction energy (kJ/mol) | kind |
|---|---|---|
| N=C1CN=C(OCN=O)C1 | -36 ± 3 | [3,3] sigmatropic shift |
| CN=O.N=C1C=NC(=O)C1 | -7 ± 3 |  |
| C=NC(=O)CC(=N)[N+](=C)[O-] | -38 ± 3 |  |
| C=NO[NH+]1CC(=N)C=C1[O-] | 117 ± 3 | hydrogen shift |

**OC1CN=C1S.[O-]/C=C1\[S+]2OC12S**

| product | reaction energy (kJ/mol) | kind |
|---|---|---|
| OC1=C(S)N([C@H](O)[C-]2[S+]3O[C@]23S)C1 | -11 ± 4 | addition |

**CC(C)=C(F)N=S**

| product | reaction energy (kJ/mol) | kind |
|---|---|---|
| C=C(C)/C(F)=N\S | -52 ± 9 | [1,5] hydrogen shift |

**NBOC1(Cl)CN1**

| product | reaction energy (kJ/mol) | kind |
|---|---|---|
| Cl.NBOC1=NC1 | 80 ± 2 | loss of hydrogen chloride |
| NBNCC(=O)Cl | -106 ± 2 |  |
| N=C(CCl)OBN | -99 ± 2 |  |
| NBCNC(=O)Cl | -54 ± 2 |  |
| Cl.NBOC1=CN1 | 247 ± 2 | loss of hydrogen chloride |
| C/N=C(\Cl)OBN | -86 ± 2 |  |
| ClC1=NC1.NBO | 97 ± 2 |  |

**O=C1OC[C@]2(Cl)C[C@]2(O)O1**

| product | reaction energy (kJ/mol) | kind |
|---|---|---|
| C=C1COC(=O)OC1=O.Cl | -60 ± 3 | loss of hydrogen chloride |
| C=C1COC(=O)OC1(O)Cl | -55 ± 3 |  |
| O=C(O)OCC1(Cl)CC1=O | 29 ± 3 |  |
| O=C(O)CC1(Cl)COC1=O | -106 ± 3 |  |
| O=C(O)OCC1(Cl)C=C1O | 67 ± 3 |  |

**CCOC(=C=O)C1NO1**

| product | reaction energy (kJ/mol) | kind |
|---|---|---|
| CCOc1c[nH]oc1=O | -204 ± 3 | [1,3] shift of a group |
| CCO[C@]12N[C@H]1OC2=O | -174 ± 3 |  |
| CCOC(=C=O)NC=O | -243 ± 3 |  |

**C=CN1C(C)=C1C(=C)O**

| product | reaction energy (kJ/mol) | kind |
|---|---|---|
| C=C=C(/N=C\C)C(=C)O | -151 ± 3 |  |
| C/C=N\C(C)=C1\CC1=O | -135 ± 3 |  |
| C#C.C=C(O)C1=NC1C | 24 ± 3 | loss of acetylene |
| C#C.C=C(O)C1N=C1C | 22 ± 3 | loss of acetylene |
| C=CC/C(O)=C1N=C\1C | -86 ± 3 | [1,5] shift of a group |

**CCC(Br)/C(F)=C\SC**

| product | reaction energy (kJ/mol) | kind |
|---|---|---|
| C=C.CSC/C(F)=C/Br | 132 ± 3 | loss of ethylene |
| C=C.CSC/C(F)=C\Br | 134 ± 3 | loss of ethylene |
| CCC(Br)C#CSC.F | 110 ± 3 | loss of hydrogen fluoride |
| C.CC/C(Br)=C(/F)C=S | 79 ± 3 | loss of methane |
| CCC(Br)=C=CSC.F | 97 ± 3 | loss of hydrogen fluoride |

**C=C(C)C#CS.FCC1CN1**

| product | reaction energy (kJ/mol) | kind |
|---|---|---|
| CC(=C=CS)C[C@H]1N[C@H]1CF | -101 ± 3 | addition |

**CC1CC=NP1.NC1CCS1**

| product | reaction energy (kJ/mol) | kind |
|---|---|---|
| C[C@H]1C[C@@H](N[C@@H]2CCS2)NP1 | -75 ± 3 | addition |

**C#C[C@H](C=O)[C@H](C)OCC**

| product | reaction energy (kJ/mol) | kind |
|---|---|---|
| C#C/C(C=O)=C\C.CCO | 42 ± 2 | loss of ethanol |
| C=C=CC=O.C=COCC | 72 ± 2 |  |
| CCOC(C)C1=C=COC1 | 132 ± 2 |  |
| C#C/C(=C/O)C(C)OCC | -2 ± 2 | [1,3] hydrogen shift |
| C#CC(C=C)C=O.CCO | 83 ± 2 | loss of ethanol |

**C[C@H]1C(=C=C=O)[C@@]12CC2=O**

| product | reaction energy (kJ/mol) | kind |
|---|---|---|
| CC1C(C=C=O)=C1C=C=O | -127 ± 2 |  |